Loss of hydrogen fluoride, calculated reaction energy and barrier (electronic energies, gas phase; products apart; closed-shell steps only)

reaction energy, barrier in kcal/mol
- C=C(C)CC(=O)OC(=O)CC(F)F → C=C(C)CC(=O)OC(=O)/C=C/F.F: 20.8 ± 0.9, 65.6 ± 0.9
- COCCC(=O)OC(=O)CCF → C=CC(=O)OC(=O)CCOC.F: 11.8 ± 0.8, 59.6 ± 0.8
- CC(F)(Cl)C=N → C=C(Cl)C=N.F: 13.6 ± 0.4, 65.8 ± 0.4
- NCC(=O)OC(=O)CCF → C=CC(=O)OC(=O)CN.F: 13.2 ± 0.7, 60.6 ± 0.7
- CC(C)(F)C=S → CC(C)=C=S.F: 15.5 ± 0.4, 68.5 ± 0.4
- C#CCC(=O)OC(=O)CCF → C#CCC(=O)OC(=O)C=C.F: 10.9 ± 0.8, 59.9 ± 0.8
- CC(C)[C@@]1(F)C[C@H]1O → CC(C)=C1CC1O.F: 21.5 ± 0.6, 68.7 ± 0.6
- CC1=CC(F)(Cl)CC1 → CC1=CC(Cl)=CC1.F: 13.5 ± 0.6, 57.7 ± 0.6
- CC(C)(F)[SiH2]C1(C)CO1 → CC(C)=[SiH]C1(C)CO1.F: 32.4 ± 0.7, 70.0 ± 0.6
- CS/C=C/[C@@](N)(F)[C@@H](F)C=N → CS/C=C/C(N)(F)C=C=N.F: 18.2 ± 0.8, 78.4 ± 0.8
- CC(C)(C)CC(=O)OC(=O)CC(F)F → CC(C)(C)CC(=O)OC(=O)/C=C/F.F: 20.1 ± 1.0, 65.4 ± 1.0
- C=C(CC)[C@@H](C)[C@H](N)F → C=C(CC)/C(C)=C\N.F: 14.9 ± 0.6, 79.0 ± 0.6
- C/C=C(/Cl)C(C)F → C=C/C(Cl)=C\C.F: 11.2 ± 0.5, 59.2 ± 0.5
- BC1=CC(F)CC1 → BC1=CC=CC1.F: 5.1 ± 0.5, 55.5 ± 0.5
- CC(F)=C=C1CC(C)O1 → CC#CC1=CC(C)O1.F: 15.2 ± 0.6, 52.2 ± 0.6
- O=C(CCF)OC(=O)COC(F)(F)F → C=CC(=O)OC(=O)COC(F)(F)F.F: 11.8 ± 1.0, 59.2 ± 1.0